Calculated reactions (gas phase, no zero-point energy)

C[C@H]1CN(C)N([C@H:1]([SH:2])[Cl:3])C1>>CC1CN(C)N([CH:1]=[S:2])C1.[ClH:3]
broken C1-Cl3, S2-H4; formed Cl3-H4
Ea = 54 ± 3 kJ/mol

C[C@@H]1CN([C@H:2](S)Cl)[N:1](C)C1>>CC1CN([C-:2](S)Cl)[NH+:1](C)C1
broken C2-H3; formed N1-H3
Ea = 233 ± 3 kJ/mol

C[C@H]1C[N:1]([CH3:2])[N:3]([C@H](S)Cl)C1>>C[C@@H](C[N:1]=[CH2:2])C[NH:3][C@H](S)Cl
broken N1-N3, C2-H4; formed N3-H4
Ea = 287 ± 9 kJ/mol